Calculated relative energies of isomers, kcal/mol (gas phase, electronic energies; best shapes found)

| isomer | energy |
|---|---|
| O=C1C=CC([O-])(O)C(c2ccccc2)=C1 | 0.0 |
| O=C1C=CC([O-])(O)C=C1c1ccccc1 | 2.5 ± 0.6 |
| O=C1C=CC([O-])=CC1(O)c1ccccc1 | 3.6 ± 0.6 |

| isomer | energy |
|---|---|
| CC(C)=NC1(C)NCCO1 | 0.0 |
| CC(C)=N/C(C)=N\CCO | 0.8 ± 0.7 |
| C=C(C)/N=C(\C)NCCO | 3.6 ± 0.7 |
| C=C(C)/N=C(/C)NCCO | 5.5 ± 0.7 |
| C/C(=N/C(C)C)OCC=N | 9.9 ± 0.7 |

| isomer | energy |
|---|---|
| C=NCC(F)(F)F | 0.0 |
| C=NC(F)(F)CF | 7.6 ± 0.5 |
| C=[NH+][CH-]C(F)(F)F | 28.3 ± 0.5 |

| isomer | energy |
|---|---|
| C=CC1C=COC=C1 | 0.0 |
| C1=C[C@H]2C=C[C@H]2CO1 | 10.5 ± 0.3 |
| C1=C[C@H]2[C@H]3C[C@@H](O1)[C@@H]23 | 10.6 ± 0.3 |
| C=C[C@]12C=CO[C@H]1C2 | 11.7 ± 0.3 |
| C=C[C@H]1C=C[C@@H]1C=O | 14.9 ± 0.3 |